[3,3] sigmatropic shift, calculated (gas phase, no zero-point energy; closed-shell steps only)

barrier in kcal/mol
CC#CCC(O)(C#N)C#CC → C=C=C(C)C(C)=C=C(O)C#N: 41.7 ± 0.8
CC1=CC(O)OC1=S → CC1(/C=C\O)SC1=O: 47.0 ± 0.6
C#CCCC(=O)/C=C/C(F)(F)F → C=C=COC(=C)/C=C/C(F)(F)F: 51.0 ± 0.9
C#CCCC(=O)C=C → C=C=COC(=C)C=C: 52.2 ± 0.3
N#CC(O)(CC(F)(F)F)Oc1ccccc1 → O=C1C=CC=CC1N=C=C(O)CC(F)(F)F: 54.8 ± 1.1
CC(O)(C#N)Oc1ccccc1 → CC(O)=C=NC1C=CC=CC1=O: 56.7 ± 0.9